Calculated reactions, lowest barriers found (gas phase, electronic energies; reactants and products apart; closed-shell steps only; machine-learned potential)

Reactions of CC1=NOC(Br)S1

| product | barrier (kJ/mol) | reaction energy (kJ/mol) |
|---|---|---|
| CC1=NO[CH-][S+]1Br | 125 ± 2 | 83 ± 2 |
| CN=C=S.O=CBr | 199 ± 2 | -67 ± 2 |
| CC#N.O=C(S)Br | 242 ± 9 | -115 ± 2 |
| C=C1NOC(Br)S1 | 321 ± 2 | 91 ± 2 |

---

Reactions of CC1=C[C@@]2(S)C[C@H]2[C@H]1C

| product | barrier (kJ/mol) | reaction energy (kJ/mol) |
|---|---|---|
| CC1=CC(=S)CCC1C | 234 ± 3 | -78 ± 3 |
| CC1=CC(=S)[C@@H](C)[C@H]1C | 237 ± 3 | -75 ± 3 |

---

Reactions of CC(O)/C(Cl)=C\N

| product | barrier (kJ/mol) | reaction energy (kJ/mol) |
|---|---|---|
| C/C=C(/Cl)C=N.O | 178 ± 2 | 45 ± 2 |

---

Reactions of CC/C=C/F.N[C@@H]1[C@@H](O)[C@H]1Cl

| product | barrier (kJ/mol) | reaction energy (kJ/mol) |
|---|---|---|
| CCC[C@H](F)N[C@@H]1[C@@H](O)[C@H]1Cl | 246 ± 3 | -116 ± 3 |
| CC[C@H](CF)O[C@@H]1[C@@H](N)[C@@H]1Cl | 248 ± 3 | -66 ± 3 |

---

Reactions of C/C(=C/O)N(C)S

| product | barrier (kJ/mol) | reaction energy (kJ/mol) |
|---|---|---|
| C/N=C(\C)C=O.S | 135 ± 2 | -13 ± 2 |

---

Reactions of C1=CNOC1.CC1C[BH2-][OH+]C1

| product | barrier (kJ/mol) | reaction energy (kJ/mol) |
|---|---|---|
| C[C@@H]1C[BH2-][O+]([C@H]2CNOC2)C1 | 222 ± 3 | -79 ± 3 |
| CC1C[OH+][BH-](C2CNOC2)C1 | 341 ± 3 | -164 ± 3 |

---

Reactions of C[C@@H](O)[C@H]1O[C@H](C)N1C

| product | barrier (kJ/mol) | reaction energy (kJ/mol) |
|---|---|---|
| C/N=C\C(C)O.CC=O | 171 ± 3 | 27 ± 3 |
| C=C[C@H]1O[C@H](C)N1C.O | 307 ± 3 | 72 ± 3 |
| C/C=C1\OC(C)N1C.O | 341 ± 3 | 33 ± 3 |

---

Reactions of CNN(C)C=S.SC1=COPC1

| product | barrier (kJ/mol) | reaction energy (kJ/mol) |
|---|---|---|
| CNN(C)C(S)P1CC(S)=CO1 | 230 ± 4 | -44 ± 4 |
| CNNC.S=CP1CC(S)=CO1 | 274 ± 4 | 54 ± 4 |